Easiest reactions found, calculated (gas phase, no zero-point energy; products apart; ±1.5 kJ/mol)

product, reaction energy, barrier (kJ/mol)

C=C(CCCO)OCC
CCOC1(C)CCCO1	-63	202
C=C.CC(=O)CCCO	26	217  (loss of ethylene)
C=C.C=C(O)CCCO	76	295  (loss of ethylene)
C=C=CCCO.CCO	143	354  (loss of ethanol)
CCOC1CCCOC1	-25	355
C=C(CC)OCC.C=O	79	391  (loss of formaldehyde)

---

C=C(Cl)C1=COC1
C=C(Cl)C(=C)C=O	-104	117  (ring opening)
C=C=C(C=O)CCl	-51	215
ClC1=C2COC2C1	145	231  (ring closure (ring of 4))